Computed reactions, easiest found (gas phase, electronic energies; reactants and products apart; closed-shell steps only; machine-learned potential)

reactant: C[C@H]1O[C@@H](C)C1(C)C
product: CC=C(C)C.CC=O
barrier: 259 ± 1 kJ/mol
reaction energy: 35 ± 1 kJ/mol

reactant: C[C@H]1O[C@@H](C)C1(C)C
product: C/C=C(\C)C(C)OC
barrier: 396 ± 8 kJ/mol
reaction energy: 21 ± 1 kJ/mol


reactant: C=CC(=C)SN.C[SiH2]C1=CN1
product: C[SiH2][C@]12CC(SN)=CC[C@H]1N2
barrier: 38 ± 3 kJ/mol
reaction energy: -332 ± 3 kJ/mol

reactant: C=CC(=C)SN.C[SiH2]C1=CN1
product: C=C(SN)[C@H](C)[C@@H]1N=C1[SiH2]C
barrier: 63 ± 3 kJ/mol
reaction energy: -237 ± 3 kJ/mol

reactant: C=CC(=C)SN.C[SiH2]C1=CN1
product: C=C=C(CC1([SiH2]C)CN1)SN
barrier: 92 ± 3 kJ/mol
reaction energy: -185 ± 3 kJ/mol


reactant: C/N=C(/C)CS.C=C1NOCO1
product: CNC(C)(CS)CC1=NOCO1
barrier: 47 ± 4 kJ/mol
reaction energy: -146 ± 4 kJ/mol

reactant: C/N=C(/C)CS.C=C1NOCO1
product: C=N[C@](C)(CS)[C@]1(C)NOCO1
barrier: 181 ± 4 kJ/mol
reaction energy: -98 ± 4 kJ/mol